Lowest calculated barriers found (gas phase, electronic energies; reactants and products apart; closed-shell steps only; machine-learned potential)

# COC(O)F.S[C@H]1C[C@@H]1Br

| product | barrier (kJ/mol) | reaction energy (kJ/mol) | kind |
|---|---|---|---|
| CC(Br)C=S.COC(O)F | 197 ± 3 | -46 ± 3 |  |


# CC(C)OC=S.NNC(O)NP

| product | barrier (kJ/mol) | reaction energy (kJ/mol) | kind |
|---|---|---|---|
| C=S.CC(C)OPNC(O)NN | 226 ± 4 | -20 ± 4 |  |


# C=C(NC)N(CC)NC

| product | barrier (kJ/mol) | reaction energy (kJ/mol) | kind |
|---|---|---|---|
| C=N.CC/N=C(\C)NC | 184 ± 3 | -58 ± 3 |  |
| CCN(NC)/C(C)=N\C | 224 ± 3 | -17 ± 3 | [1,3] hydrogen shift |


# CCC1NS1.N#COC(=N)Cl

| product | barrier (kJ/mol) | reaction energy (kJ/mol) | kind |
|---|---|---|---|
| CCC1SN1C(=N)OC#N.Cl | 84 ± 3 | -40 ± 3 |  |


# C=C(P)[C@H](F)C[C@H](C)S

| product | barrier (kJ/mol) | reaction energy (kJ/mol) | kind |
|---|---|---|---|
| C[C@H]1C[C@@H](F)[C@@](C)(P)S1 | 216 ± 9 | -82 ± 3 |  |
| C[C@H]1C[C@@H](F)[C@](C)(P)S1 | 218 ± 9 | -80 ± 3 |  |
| C[C@H](S)C[C@@H](F)[C@H]1CP1 | 220 ± 9 | -19 ± 3 |  |
| C[C@H]1C[C@@H](F)[C@@H](P)CS1 | 240 ± 3 | -76 ± 3 |  |
| C[C@H]1C[C@@H](F)[C@H](P)CS1 | 247 ± 3 | -88 ± 3 |  |
| C=C(P)/C=C/C(C)S.F | 253 ± 3 | 39 ± 3 | loss of hydrogen fluoride |
| CC(=P)[C@H](F)C[C@H](C)S | 287 ± 3 | -11 ± 3 | [1,3] hydrogen shift |
| C=C(P)C(F)/C=C/C.S | 298 ± 3 | 89 ± 3 | loss of hydrogen sulfide |


# CSC1=C=COC(=O)C1

| product | barrier (kJ/mol) | reaction energy (kJ/mol) | kind |
|---|---|---|---|
| C#CC(=C)SC.O=C=O | 112 ± 3 | -90 ± 3 | retro-[4+2] cycloaddition |
| CC1=COC(=O)CC1=S | 211 ± 3 | -201 ± 3 | [1,3] shift of a group |
| C=C=O.CSC#CC=O | 212 ± 3 | 90 ± 3 | retro-[4+2] cycloaddition |